Calculated reactions, lowest barriers found (gas phase, no zero-point energy; reactants and products apart; closed-shell steps only)

{
  "reactant": "C1SN=C2SC12.CB1C=C1N",
  "reactions_kcal_mol": [
    {
      "product": "CB1C=C(N)C2=NSCC2S1",
      "barrier": 15.8,
      "reaction_energy": -113.0,
      "error": 0.8
    }
  ]
}

---

{
  "reactant": "C=C(C)C(C)N(C)CC",
  "reactions_kcal_mol": [
    {
      "product": "C=NCC.CC=C(C)C",
      "barrier": 62.6,
      "reaction_energy": 12.1,
      "error": 2.1
    },
    {
      "product": "C=C.C=C(C)C(C)NC",
      "barrier": 68.4,
      "reaction_energy": 20.4,
      "error": 0.6,
      "type": "loss of ethylene"
    },
    {
      "product": "C[C@H]1CCCN(C)[C@@H]1C",
      "barrier": 77.6,
      "reaction_energy": -21.1,
      "error": 2.1
    }
  ]
}

---

{
  "reactant": "CC(=C=N)CC=O",
  "reactions_kcal_mol": [
    {
      "product": "C[C@]1(C#N)C[C@H]1O",
      "barrier": 26.6,
      "reaction_energy": -9.7,
      "error": 0.5
    },
    {
      "product": "C=C1CC(O)C1=N",
      "barrier": 58.7,
      "reaction_energy": 5.5,
      "error": 0.5
    },
    {
      "product": "C=C1CCOC1=N",
      "barrier": 71.6,
      "reaction_energy": -19.6,
      "error": 0.5
    }
  ]
}

---

{
  "reactant": "BrC1CCCS1.C=CCC(Cl)Cl",
  "reactions_kcal_mol": [
    {
      "product": "BrC1CC=CS1.C=CCCCl.Cl",
      "barrier": 69.3,
      "reaction_energy": 13.5,
      "error": 0.9,
      "type": "loss of hydrogen chloride"
    },
    {
      "product": "ClC(Cl)CCCC1(Br)CCCS1",
      "barrier": 81.4,
      "reaction_energy": -28.7,
      "error": 0.9,
      "type": "addition"
    },
    {
      "product": "ClC(Cl)CCC[C@H]1CC[C@H](Br)S1",
      "barrier": 83.0,
      "reaction_energy": -26.3,
      "error": 0.9,
      "type": "addition"
    },
    {
      "product": "ClC(Cl)CCC[C@H]1CS[C@H](Br)C1",
      "barrier": 88.2,
      "reaction_energy": -26.7,
      "error": 0.9,
      "type": "addition"
    },
    {
      "product": "C[C@H](CC(Cl)Cl)[C@H]1CS[C@H](Br)C1",
      "barrier": 89.3,
      "reaction_energy": -26.8,
      "error": 0.9,
      "type": "addition"
    }
  ]
}

---

{
  "reactant": "C=C(Cl)C(C)(Br)OC",
  "reactions_kcal_mol": [
    {
      "product": "Br.C=C(Cl)C(=C)OC",
      "barrier": 31.0,
      "reaction_energy": 16.7,
      "error": 0.6,
      "type": "loss of hydrogen bromide"
    },
    {
      "product": "CO/C(C)=C(/Cl)CBr",
      "barrier": 31.7,
      "reaction_energy": -0.2,
      "error": 0.6,
      "type": "[1,3] shift of a group"
    },
    {
      "product": "CO[C@]1(C)C[C@]1(Cl)Br",
      "barrier": 50.5,
      "reaction_energy": 14.2,
      "error": 0.6
    },
    {
      "product": "C=C(Br)C(C)(Cl)OC",
      "barrier": 52.4,
      "reaction_energy": 1.0,
      "error": 0.7
    },
    {
      "product": "C/C(Cl)=C(\\C)Br.C=O",
      "barrier": 54.3,
      "reaction_energy": 11.5,
      "error": 0.6,
      "type": "loss of formaldehyde"
    },
    {
      "product": "C=C(Cl)C(CBr)OC",
      "barrier": 68.3,
      "reaction_energy": 2.4,
      "error": 0.6
    },
    {
      "product": "COC/C(Cl)=C(\\C)Br",
      "barrier": 72.5,
      "reaction_energy": 4.9,
      "error": 0.6,
      "type": "[1,3] shift of a group"
    }
  ]
}

---

{
  "reactant": "C=C=C(C)/C(O)=C(\\C)P",
  "reactions_kcal_mol": [
    {
      "product": "C=C/C(C)=C(/O)C(=C)P",
      "barrier": 29.9,
      "reaction_energy": -9.9,
      "error": 0.6,
      "type": "[1,5] hydrogen shift"
    },
    {
      "product": "C=C=C(C)[C@]1(O)P[C@H]1C",
      "barrier": 50.0,
      "reaction_energy": 4.1,
      "error": 2.1
    }
  ]
}

---

{
  "reactant": "C[BH-]([NH+]=C=C/N=C/N)C(C)=N",
  "reactions_kcal_mol": [
    {
      "product": "C[BH-]([NH+]=C=CNC=N)C(C)=N",
      "barrier": 48.7,
      "reaction_energy": 5.0,
      "error": 0.8,
      "type": "[1,3] hydrogen shift"
    },
    {
      "product": "CBN=C=C/N=C/N.CC=N",
      "barrier": 55.0,
      "reaction_energy": 0.2,
      "error": 0.8
    }
  ]
}

---

{
  "reactant": "CC[C@](C)(Cl)[C@H](O)ON",
  "reactions_kcal_mol": [
    {
      "product": "CCC(C)(Cl)C=O.NO",
      "barrier": 46.8,
      "reaction_energy": 15.0,
      "error": 0.6
    },
    {
      "product": "C/C=C(/C)C(O)ON.Cl",
      "barrier": 51.3,
      "reaction_energy": 20.1,
      "error": 0.7,
      "type": "loss of hydrogen chloride"
    },
    {
      "product": "CC/C(C)=C(\\O)ON.Cl",
      "barrier": 56.6,
      "reaction_energy": 20.2,
      "error": 0.7,
      "type": "loss of hydrogen chloride"
    }
  ]
}